Computed reactions and their energies (gas phase, no zero-point energy; reactants and products apart; closed-shell steps only; ±0.6 kcal/mol)

{
  "reactant": "CC1[C@H](C)CC[C@H]1C",
  "reactions_kcal_mol": [
    {
      "product": "C.C[C@@H]1C=CC[C@H]1C",
      "reaction_energy": 18,
      "type": "loss of methane"
    },
    {
      "product": "C=CC(C)CCCC",
      "reaction_energy": 17
    }
  ]
}

{
  "reactant": "C/C(F)=C/C1=NCCC1",
  "reactions_kcal_mol": [
    {
      "product": "C=C(F)/C=C1/CCCN1",
      "reaction_energy": 5,
      "type": "[1,5] hydrogen shift"
    },
    {
      "product": "CC(F)=C=C1CCCN1",
      "reaction_energy": 24,
      "type": "[1,3] hydrogen shift"
    },
    {
      "product": "C=C=CC1=NCCC1.F",
      "reaction_energy": 28,
      "type": "loss of hydrogen fluoride"
    },
    {
      "product": "C=NC1(/C=C(/C)F)CC1",
      "reaction_energy": 36,
      "type": "[1,3] shift of a group"
    },
    {
      "product": "C=CC(/C=C(/C)F)N=C",
      "reaction_energy": 30
    },
    {
      "product": "C=NC(/C=C(/C)F)=C\\C",
      "reaction_energy": 25
    }
  ]
}

{
  "reactant": "N[C@H]1OC[C@H]1SS",
  "reactions_kcal_mol": [
    {
      "product": "C=O.N/C=C\\SS",
      "reaction_energy": 11,
      "type": "retro-[2+2] cycloaddition"
    },
    {
      "product": "C=CSS.NC=O",
      "reaction_energy": -7,
      "type": "retro-[2+2] cycloaddition"
    },
    {
      "product": "N=CC(CO)SS",
      "reaction_energy": -8
    },
    {
      "product": "NC1OCC1=S.S",
      "reaction_energy": 24,
      "type": "loss of hydrogen sulfide"
    },
    {
      "product": "N/C=C(/CO)SS",
      "reaction_energy": -10
    }
  ]
}

{
  "reactant": "O=C1CCC12CO2",
  "reactions_kcal_mol": [
    {
      "product": "O=C1CCC(=O)C1",
      "reaction_energy": -47
    },
    {
      "product": "O=CC1CCC1=O",
      "reaction_energy": -23
    },
    {
      "product": "O=C1CC=C1CO",
      "reaction_energy": -11
    },
    {
      "product": "OC1=CCC12CO2",
      "reaction_energy": 14
    }
  ]
}

{
  "reactant": "BOB(C)[C@]1(C)[C@@H](C)P1Cl",
  "reactions_kcal_mol": [
    {
      "product": "BOB(C)P(Cl)/C(C)=C/C",
      "reaction_energy": 4
    },
    {
      "product": "BOB(C)C(C)(C=C)PCl",
      "reaction_energy": 9
    },
    {
      "product": "BOB(C)/C(C)=C(/C)PCl",
      "reaction_energy": 10
    }
  ]
}

{
  "reactant": "CC(C)=[BH-]C#[O+].ON(Cl)CS",
  "reactions_kcal_mol": [
    {
      "product": "CC(C)([BH2-]C#[O+])ON(Cl)CS",
      "reaction_energy": -21,
      "type": "addition"
    },
    {
      "product": "C=C(C)[BH-](C=O)[N+](O)(Cl)CS",
      "reaction_energy": -18,
      "type": "addition"
    }
  ]
}

{
  "reactant": "C=NCC(=C)CC(C)O",
  "reactions_kcal_mol": [
    {
      "product": "C=NCC(=C)C.CC=O",
      "reaction_energy": 13,
      "type": "loss of acetaldehyde"
    },
    {
      "product": "C=C1CNCOC(C)C1",
      "reaction_energy": -10
    },
    {
      "product": "C[C@H](O)C[C@]12CCN1C2",
      "reaction_energy": 11
    },
    {
      "product": "C[C@H](O)C[C@@]12CCN1C2",
      "reaction_energy": 15
    },
    {
      "product": "C=NC[C@]1(C)C[C@@H](C)O1",
      "reaction_energy": 1
    },
    {
      "product": "C[C@H](O)C[C@@H]1C=NCC1",
      "reaction_energy": -22
    },
    {
      "product": "C=NCC(=C)/C=C/C.O",
      "reaction_energy": 10,
      "type": "loss of water"
    },
    {
      "product": "C=NC[C@H]1CO[C@@H](C)C1",
      "reaction_energy": -8
    }
  ]
}

{
  "reactant": "C/N=N/C(Cl)=[O+]\\[BH-]1CC1C(O)Cl",
  "reactions_kcal_mol": [
    {
      "product": "CN/N=C(/Cl)OB1C[C@H]1[C@@H](O)Cl",
      "reaction_energy": -32,
      "type": "[1,5] hydrogen shift"
    }
  ]
}

{
  "reactant": "COC1(Cl)[C@H](C)[C@H]1C",
  "reactions_kcal_mol": [
    {
      "product": "C/C=C(/OC)C(C)Cl",
      "reaction_energy": -9
    },
    {
      "product": "COC1=C(C)C1C.Cl",
      "reaction_energy": 41,
      "type": "loss of hydrogen chloride"
    },
    {
      "product": "CC/C(C)=C(/Cl)OC",
      "reaction_energy": -7
    },
    {
      "product": "CCl.C[C@H]1C(=O)[C@@H]1C",
      "reaction_energy": 18,
      "type": "loss of chloromethane"
    }
  ]
}

{
  "reactant": "BCC[S+]([BH2-]C(O)S)CN",
  "reactions_kcal_mol": [
    {
      "product": "BCCSBCS.C=N.O",
      "reaction_energy": 4
    },
    {
      "product": "BCC[S+]([BH2-]C=S)CN.O",
      "reaction_energy": 14,
      "type": "loss of water"
    },
    {
      "product": "BCC[S+]([BH2-]C=O)CN.S",
      "reaction_energy": 11,
      "type": "loss of hydrogen sulfide"
    }
  ]
}

{
  "reactant": "CC#CC1=CCOC1C",
  "reactions_kcal_mol": [
    {
      "product": "C=CC(C#CC)C(C)=O",
      "reaction_energy": 2
    },
    {
      "product": "CC#C[C@]12CCO[C@H]1C2",
      "reaction_energy": 13
    }
  ]
}

{
  "reactant": "C/C=C/C(=O)F.C=C(N)N=C=O",
  "reactions_kcal_mol": [
    {
      "product": "C[C@H]1C[C@@](N)(N=C=O)[C@@H]1C(=O)F",
      "reaction_energy": -19,
      "type": "[2+2] cycloaddition"
    },
    {
      "product": "C[C@H]1C(=O)N=C(N)C[C@@H]1C(=O)F",
      "reaction_energy": -40,
      "type": "[4+2] cycloaddition"
    },
    {
      "product": "C/C(=C/C(=O)F)C(=O)/N=C(\\C)N",
      "reaction_energy": -25,
      "type": "addition"
    }
  ]
}